Calculated relative energies of isomers, kJ/mol (gas phase, no zero-point energy; best shapes found; from a machine-learned potential)

CC1=C(O)C(=O)CC1  0
CC1CCC(=O)C1=O  34 ± 1
CC1=C(O)C(O)=CC1  75 ± 1
C=C1CCC(O)=C1O  78 ± 1
CC1=CCC(O)=C1O  89 ± 1
C/C(=C\O)CC=C=O  148 ± 1

SC#COCCl  0
S=C=CCOCl  45 ± 2
SC#CCOCl  106 ± 2
C=C=C(S)OCl  106 ± 2

C/C=C(\NC)C(=S)CC  0
CC[C@]12CN[C@@]1(CC)S2  29 ± 3
C/C=C1\NCC1(S)CC  35 ± 3

FC1C=CCS1  0
FC/C=C\C=S  78 ± 2
F/C=C\C1CS1  81 ± 2
C=C(S)/C=C\F  83 ± 2
F/C=C\CC=S  85 ± 2
FC=C=CCS  154 ± 2
F/C=C\[C-]1C[SH+]1  330 ± 2

C=C(O)C1(ON)NC=C1F  0
NOC/C(O)=C1\NC=C1F  21 ± 3
NOC/C([O-])=C1\[NH+]=CC1F  64 ± 3
NOCC(O)C1=NC=C1F  119 ± 3

CC(C)(N)CC=O  0
CC(C)(N)/C=C/O  41 ± 2
CC1(C)NC1CO  84 ± 2